Isomers, calculated energies in kJ/mol (gas phase, electronic energies; best shapes found; ±2 kJ/mol)

C=CC(=O)CC#N < N#CC1CCC1=O < C=C/C(O)=C\C#N < C=CC(=O)C=C=N < C[C@H]1C(=O)[C@H]1C#N < C=C=C(O)CC#N < C=C=NCC=C=O
0, 11, 12, 79, 94, 104, 139

---

N#CC(O)(Br)C[N+](=O)[O-] < N#CC(O)(Br)CON=O < N#CC(O)(Br)/C=[N+](/[O-])O < N#CC(=O)C[N+]([O-])(O)Br
0, 5, 69, 144

---

C[C@H]1CPS[C@]1(C)F < C=C(C)C(C)(F)SP < CC1(C)CC1(F)SP
0, 102, 143

---

NCN(N)C1=CPC1 < NCN(N)C1C=PC1 < C=C(C=P)N(N)CN < NC[NH+](N)C1=C[P-]C1
0, 32, 39, 205